Isomers, calculated energies in kJ/mol (gas phase, no zero-point energy; best shapes found; from a machine-learned potential, ±3 kJ/mol)

CC1=C=C(C(C)[SiH3])NC[SiH2]1  0
C[C@H](C#C[C@@H](C)[SiH3])[SiH2]C=N  6
C[C@H](C#C[C@@H](C)[SiH3])/[SiH]=C/N  89

CS(=O)CP(O)C(F)F  0
CS(=O)(=O)CPC(F)F  20
CS(=O)(=O)C[PH](F)=CF  73
CS(=O)(O)=CPC(F)F  174
C=S(C)(=O)OPC(F)F  196
C=S(=O)(O)CPC(F)F  216
CS1(=O)(O)CPC1(F)F  253